Computed reactions, easiest found (gas phase, no zero-point energy; relative to separate molecules; products apart, ions in contact)

Start: CC#C[C@@H](C)[C@](C)(N)SC
- CC=C=CC.CSC(C)=N: activation energy 222 ± 3 kJ/mol   ΔE 60 ± 3 kJ/mol
- C=C(N)SC.CC=C=CC: activation energy 281 ± 3 kJ/mol   ΔE 96 ± 3 kJ/mol
- CC#C/C(C)=C(/C)SC.N: activation energy 293 ± 3 kJ/mol   ΔE 55 ± 3 kJ/mol


Start: CON=C=S.FC1=CC=CC1
- CO/N=C1\S[C@@H]2C=C[C@@]1(F)C2: activation energy 45 ± 3 kJ/mol   ΔE -140 ± 3 kJ/mol
- CO/N=C1/S[C@@H]2C=C[C@@]1(F)C2: activation energy 51 ± 3 kJ/mol   ΔE -115 ± 3 kJ/mol
- CO/N=C(/S)C1C=CC(F)=C1: activation energy 101 ± 3 kJ/mol   ΔE -100 ± 3 kJ/mol
- CO/N=C\SC1C=CC(F)=C1: activation energy 129 ± 3 kJ/mol   ΔE -95 ± 3 kJ/mol
- CONC(=S)C1C=CC(F)=C1: activation energy 135 ± 4 kJ/mol   ΔE -96 ± 3 kJ/mol


Start: CC[C@@H]1C[C@H]1O.FCC1CC=N1
- CC[C@@H]1C[C@H]1O[C@@H]1C[C@H](CF)N1: activation energy 186 ± 4 kJ/mol   ΔE -78 ± 4 kJ/mol


Start: C[C@@H]1C[C@H](O)O[C@@H]1C(=S)C#N
- C[C@H](CC=O)[C@H](O)C(=S)C#N: activation energy 193 ± 3 kJ/mol   ΔE 23 ± 3 kJ/mol
- C=CCC(O)O/C=C(/S)C#N: activation energy 193 ± 3 kJ/mol   ΔE 62 ± 3 kJ/mol
- C[C@@H]1C[C@H](O)O/C1=C(/S)C#N: activation energy 233 ± 3 kJ/mol   ΔE -39 ± 3 kJ/mol
- C[C@@H]1C=CO[C@@H]1C(=S)C#N.O: activation energy 298 ± 3 kJ/mol   ΔE 84 ± 3 kJ/mol
- C[C@H](/C=C\O)[C@H](O)C(=S)C#N: activation energy 334 ± 3 kJ/mol   ΔE 60 ± 3 kJ/mol
- CC(CCO)C(=O)C(=S)C#N: activation energy 360 ± 3 kJ/mol   ΔE 39 ± 3 kJ/mol
- CC(C)C(OC=O)C(=S)C#N: activation energy 378 ± 3 kJ/mol   ΔE -16 ± 3 kJ/mol


Start: C=C(CCN)C/C(F)=C\N
- C=C(C)C/C(F)=C\N.C=N: activation energy 219 ± 3 kJ/mol   ΔE 95 ± 3 kJ/mol
- N=C[C@]1(F)C[C@@H](CCN)C1: activation energy 257 ± 9 kJ/mol   ΔE -4 ± 3 kJ/mol
- C=CC(=C)C/C(F)=C\N.N: activation energy 276 ± 3 kJ/mol   ΔE 55 ± 3 kJ/mol
- NCC[C@@]12C[C@@H](N)[C@]1(F)C2: activation energy 286 ± 9 kJ/mol   ΔE 62 ± 3 kJ/mol
- C=C(CCN)[C@@H]1[C@H](N)[C@@H]1F: activation energy 311 ± 3 kJ/mol   ΔE 66 ± 3 kJ/mol


Start: NC1(F)CCC1.O=C(S)C(=O)Cl
- O=C([S-])C(=O)Cl.[NH3+]C1(F)CCC1: activation energy 114 ± 4 kJ/mol   ΔE 23 ± 4 kJ/mol
- O=C(S)C(O)(Cl)NC1(F)CCC1: activation energy 121 ± 4 kJ/mol   ΔE -35 ± 4 kJ/mol
- O=C(Cl)C(=O)NC1(F)CCC1.S: activation energy 136 ± 4 kJ/mol   ΔE -37 ± 4 kJ/mol